Computed reactions, easiest found (gas phase, no zero-point energy; closed-shell steps only; ±4 kJ/mol)

reaction, barrier, reaction energy (kJ/mol)
Fc1ccc(C2COCO2)cc1 -> O=COC/C=C1/C=CC(F)=CC1 | 250 | 48
Fc1ccc(C2COCO2)cc1 -> OCO/C=C/c1ccc(F)cc1 | 316 | 16
Fc1ccc(C2COCO2)cc1 -> C=C(OCO)c1ccc(F)cc1 | 349 | 11
Fc1ccc(C2COCO2)cc1 -> FC1=C[C@@H]2[C@H]3OC[C@H](O3)[C@H]2C=C1 | 499 | 139